Lowest calculated barriers found (gas phase, no zero-point energy; reactants and products apart; ±0.6 kcal/mol)

reaction, barrier, reaction energy (kcal/mol)
CC(=O)CC(=O)F.F -> CC(O)(F)CC(=O)F | 35 | -11
CC(=O)CC(=O)F.F -> CC(=O)CC(O)(F)F | 38 | -9
CC(=O)CC(=O)F.F -> CC(=O)F.CC(=O)F | 59 | -8